Loss of hydrogen cyanide, calculated (gas phase, no zero-point energy; products apart; closed-shell steps only; from a machine-learned potential)

(barrier, reaction energy; kcal/mol)
- N=CCC1=CN1 → C#N.C=C1CN1: 28.2 ± 0.5, -19.6 ± 0.4
- C=NOC(=O)C(=O)CS → C#N.O=C(O)C(=O)CS: 36.1 ± 0.6, -33.3 ± 0.6
- CCC(C)(C=N)C(N)=C=N → C#N.CC/C(C)=C(/N)C=N: 37.5 ± 0.7, -7.6 ± 0.7
- C/C(=C/OC=N)CN → C#N.CC(C=O)CN: 40.0 ± 0.6, 2.3 ± 0.6
- N#CC(O)(Cl)N1CC1 → C#N.O=C(Cl)N1CC1: 46.0 ± 0.6, 0.4 ± 0.6
- C=NC(N)=C=C(O)C(C)O → C#N.C[C@H](O)[C@H](O)C#CN: 47.6 ± 0.7, 11.8 ± 0.7
- CN1CN(C#N)CCS1 → C#N.CN1C=NCCS1: 82.4 ± 0.7, 14.5 ± 0.7
- N#CCCBc1ccco1 → C#N.C=CBc1ccco1: 96.7 ± 0.7, 28.2 ± 0.7
- CC#CC=C=CC=N → C#N.C=C=CC#CC: 101.4 ± 0.6, 12.5 ± 0.6
- C[C@]1(CC=N)CC[C@H](Cl)N1 → C#N.CC1(C)CCC(Cl)N1: 103.0 ± 0.7, 7.3 ± 0.7
- C[C@H]1C[C@H](N)[C@@H]1C=N → C#N.C[C@@H]1C[C@@H](N)C1: 103.7 ± 2.1, 10.2 ± 0.6